Calculated relative energies of isomers, kcal/mol (gas phase, no zero-point energy; best shapes found)

CC(N)CC#N < CC1CC(=N)N1 < CC(N)C=C=N
0.0, 14.7 ± 0.4, 27.9 ± 0.4

---

NC(CCl)Cc1ccccc1 < ClC[C@H]1CC2=CC=CC[C@@H]2N1 < ClC[C@H]1C[C@]2(C=CC=CC2)N1
0.0, 24.1 ± 0.8, 41.2 ± 0.8

---

C1C[C@H]2C[C@H]2C1 < C=C/C=C\CC < C=CCC(=C)C < C=CC/C=C/C < C=CCCC=C < C=CCC1CC1 < C[C@H]1C[C@@H]2C[C@@H]21 < C[C@H]1C[C@H]2C[C@H]21
0.0, 7.8 ± 0.2, 9.5 ± 0.2, 10.6 ± 0.2, 12.8 ± 0.2, 18.4 ± 0.2, 22.0 ± 0.2, 22.5 ± 0.2

---

CCCC(=S)C(C)C < CCC1(C(C)C)CS1 < CC[C@]1(C)CS[C@@H]1C < CC/C(=C\S)C(C)C < CCC(CS)=C(C)C ≈ CC/C(=C/S)C(C)C < C/C=C(\CS)C(C)C < C/C=C(/CS)C(C)C
0.0, 0.1 ± 0.6, 0.9 ± 0.6, 3.3 ± 0.6, 3.6 ± 0.6, 3.6 ± 0.6, 4.4 ± 0.6, 5.8 ± 0.6